Calculated reactions (gas phase, electronic energies; from a machine-learned potential, ±2 kcal/mol)

Reactions of C=C[C@]1(C)C[C@@H]2CO[C@@]21C

| product | barrier (kcal/mol) |
|---|---|
| C=CCO/C(C)=C(/C)C=C | 50 |